Isomers by computed energy, kcal/mol (gas phase, electronic energies; best shapes found; ±0.6 kcal/mol)

C[C@H]1SC[C@@H](C)[C@@H]1O < C[C@H]1SC(C)(C)[C@@H]1O < C=C(C)[C@H](O)[C@@H](C)S
0, 10, 18

CC[C@]1(C)B(O)O[C@H]1N < C=C(CC)[B-]([NH3+])(O)C=O < C=C(CC)B(O)C(N)O < CC[C@]1(C)OB1[C@H](N)O
0, 29, 32, 61

N=C(CO)CF < C/C(CF)=N/O < C=C(CF)NO ≈ C/C(=C/F)NO < ONC1(F)CC1
0, 24, 38, 38, 44

CC(=S)C(N)C(C)(C)O < C/C(S)=C(\N)C(C)(C)O < CC(C)(O)[C@H]1N[C@@]1(C)S
0, 4, 14

N=C1C(N)=NOC1F < N=c1[nH]oc(F)c1N < N=C1NOC(F)C1=N < N#CC(=N)C(F)ON < N#CNOC(F)C=N
0, 11, 13, 16, 27

O=C1CCC(CF)S1 < O=C1CC[C@H](S)[C@H]1F < OC1=CC[C@H](S)[C@H]1F < O[C@]12CC[C@H](S1)[C@H]2F < O/C(=C/F)CCC=S
0, 13, 19, 20, 40

C=C(C#CC)C(N)=O < CC=C=C1COC1=N < CC#CC1=C(N)OC1 < CC#CC(=C=N)CO
0, 30, 37, 38

C/C(=C(\N)S)C(C)Cl < CSC(N)/C(C)=C/Cl ≈ CSC(N)/C=C(\C)Cl < CS[C@H]1N[C@@]1(C)CCl
0, 8, 8, 17

C=C1CCOC1CC(C)=[OH+] < C=CC/C=[O+]\CCC(C)=O < C=CCC/[O+]=C/CC(C)=O < C=CCCO/C=[O+]/C(=C)C
0, 19, 22, 25

CC(C)C1CNC(=N)O1 < CC(C)C(CN)OC#N < CC(C)C1CNN[C]O1
0, 24, 63